Calculated barriers (gas phase, electronic energies; ±2 kJ/mol)

C[C@H]1C[O:1][C@H:2]([OH:3])OC1(C)C>>CC(C[OH:1])C(C)(C)O[CH:2]=[O:3]
broken O1-C2, O3-H4; formed O1-H4
activation energy 170 kJ/mol

C[C@H]1CO[C@H:1]([OH:2])[O:3]C1(C)C>>CC(CO[CH:1]=[O:2])C(C)(C)[OH:3]
broken C1-O3, O2-H4; formed O3-H4
activation energy 182 kJ/mol


NN(SC[NH2:1])[CH2:2][F:3]>>NN1SC[NH:1][CH2:2]1.[FH:3]
broken N1-H4, C2-F3; formed N1-C2, F3-H4
activation energy 135 kJ/mol

N[N:4](CF)[S:3][CH2:2][NH2:1]>>N[NH+:4](CF)[S-:3].[NH:1]=[CH2:2]
broken N1-H5, C2-S3; formed N4-H5
activation energy 160 kJ/mol

NN(CF)[S:3][CH2:2][NH2:1]>>NN(CF)[SH:3].[NH:1]=[CH2:2]
broken N1-H4, C2-S3; formed S3-H4
activation energy 194 kJ/mol

N[CH2:1][S:2][N:3](N)CF>>N[CH:1]=[S:2].N[NH:3]CF
broken C1-H4, S2-N3; formed N3-H4
activation energy 260 kJ/mol

NCSN([NH2:1])[CH2:2]F>>NCSN([NH3+:1])[CH-:2]F
broken C2-H3; formed N1-H3
activation energy 311 kJ/mol